Lowest calculated barriers found (electronic energies, gas phase; reactants and products apart; ±3 kJ/mol)

Cc1cc(-c2ccco2)n[nH]1

| product | reaction energy (kJ/mol) | barrier (kJ/mol) | kind |
|---|---|---|---|
| Cc1cc(-c2ccco2)[nH]n1 | 0 | 208 | [1,5] hydrogen shift |
| C=C=CC(=O)c1cc(C)[nH]n1 | 111 | 375 |  |
| C=C1C=C(c2ccco2)[N-][NH2+]1 | 243 | 419 | [1,3] hydrogen shift |
| C=C1C=C(c2ccco2)NN1 | 138 | 447 | [1,5] hydrogen shift |

CC1(Cl)NCCC1=O

| product | reaction energy (kJ/mol) | barrier (kJ/mol) | kind |
|---|---|---|---|
| CC1=NCCC1=O.Cl | 48 | 89 | loss of hydrogen chloride |
| CC(=N)C(=O)CCCl | 44 | 294 |  |
| C=NC(C)(Cl)C(=C)O | 119 | 297 |  |
| CC1(Cl)NCC=C1O | 50 | 327 | [1,3] hydrogen shift |

C=CC(P)CS.N=C1NC1(N)Br

| product | reaction energy (kJ/mol) | barrier (kJ/mol) | kind |
|---|---|---|---|
| C[C@@H](NC1=N[C@@]1(N)Br)[C@H](P)CS | -124 | 151 | addition |
| C[C@@H](N[C@@]1(Br)NC1=N)[C@H](P)CS | -80 | 257 | addition |

C=CCC(=S)S.O=NC(O)NO

| product | reaction energy (kJ/mol) | barrier (kJ/mol) | kind |
|---|---|---|---|
| C=CCC(S)SO/N=C(\O)NO | -88 | 134 | addition |
| C=CCC(S)(S)OC(N=O)NO | -7 | 158 | addition |
| C[C@@H](CC(=S)S)O[C@@H](N=O)NO | -58 | 227 | addition |
| C[C@@H](CC(=S)S)N(O)[C@@H](O)N=O | -89 | 304 | addition |
| O=NC(O)N(O)CCCC(=S)S | -92 | 328 | addition |